Calculated relative energies of isomers, kcal/mol (gas phase, no zero-point energy; best shapes found)

isomer,energy
B/C=C(\Cl)C(=C)N(O)CC,0.0
BC1CC(N(O)CC)=C1Cl,8.9 ± 0.7
[BH2-]=CC(Cl)C(=C)[N+](=O)CC,33.5 ± 2.1

isomer,energy
CPOCC(C)=O,0.0
C=C(O)COPC,11.5 ± 0.5
CPO/C=C(\C)O,11.6 ± 0.5

isomer,energy
C/C=N/CC(C)C(=O)F,0.0
C/C=N\CC(C)C(=O)F,3.1 ± 0.6
CC1=C(F)OC(C)NC1,11.8 ± 0.6
C/C=N/C/C(C)=C(\O)F,20.1 ± 0.6
C=CO/C(F)=C(/C)CN,37.6 ± 0.6

isomer,energy
C=C(Br)/N=C\C,0.0
C=N/C(Br)=C/C,2.3 ± 0.4
C=CC1(Br)CN1,13.5 ± 0.4
CC1N=C1CBr,15.0 ± 0.4
C[C@H]1N2C[C@]12Br,24.8 ± 0.4

isomer,energy
CCC[C@]1(Cl)SC[C@@H](Cl)C1=O,0.0
O[C@]12CCC[C@]1(Cl)SC[C@H]2Cl,4.1 ± 0.8
CCCC1(Cl)SCC(Cl)=C1O,5.1 ± 0.8
CC/C=C(\Cl)C(=O)C(Cl)CS,16.0 ± 0.8

isomer,energy
CC(=C=C=O)C(N)=O,0.0
COC(=N)C=C=C=O,27.6 ± 0.6
COC(=N)C#CC=O,32.6 ± 0.6
COC(=N)C1=CC1=O,37.3 ± 0.6
COC(N)=C=C=C=O,51.2 ± 0.6
COC1(N)C2=C1C2=O,84.6 ± 0.6